[R]C(C)=N with silane (addition): computed barriers against R (electronic energies, gas phase; relative to separate molecules; lowest routes found; machine-learned potential, ±0.018 eV)

R = isopropyl: CC(=N)C(C)C.[SiH4] → CC(C)C(C)N[SiH3]

barrier, eV
CC(=N)C(C)C.[SiH4] → CC(C)C(C)N[SiH3]: 1.91
CC(=N)[N+](=O)[O-].[SiH4] → CC(N[SiH3])[N+](=O)[O-]: 2.04
CC=N.[SiH4] → CCN[SiH3]: 1.96
CC(=N)C=O.[SiH4] → CC(C=O)N[SiH3]: 2.14
CC(=N)[SiH3].[SiH4] → CC([SiH3])N[SiH3]: 1.97
CC(C)=N.[SiH4] → CC(C)N[SiH3]: 1.94